Calculated reactions, lowest barriers found (gas phase, electronic energies; products apart; from a machine-learned potential)

reaction, barrier, reaction energy (kcal/mol)
C=N[C@@H]1SN[C@@H]1OC[SiH3]>>C/N=C\S/N=C/OC[SiH3]  44.8 ± 0.6  -18.0 ± 0.6
C=N[C@@H]1SN[C@@H]1OC[SiH3]>>C=NC=S.N=COC[SiH3]  57.2 ± 2.1  -5.4 ± 0.6